[1,4] shift of a group, calculated barrier and reaction energy (gas phase, no zero-point energy; closed-shell steps only; machine-learned potential)

barrier, reaction energy in kJ/mol
CC12CC(=NS1)OC2=O → CC12CC([O-])=N[S+]1C2=O: 68 ± 3, -75 ± 3
CO/C(N)=N\N → C[NH2+]/N=C(/N)[O-]: 198 ± 9, -48 ± 2
O=C[C@@H]1[C@@H]2SCOCN12 → C=[N+]1[C@@H]2[C@H]([O-])OCS[C@@H]21: 205 ± 3, +195 ± 3
C=CB(CNC)SC → C=CB([S-])C[NH+](C)C: 253 ± 2, +10 ± 2